Lowest calculated barriers found (gas phase, electronic energies; reactants and products apart; ±0.5 kcal/mol)

**O.O=C(O)CC1CO1**

| product | barrier (kcal/mol) | reaction energy (kcal/mol) | kind |
|---|---|---|---|
| OC(O)(O)CC1CO1 | 42 | -1 | addition |
| O=C(O)CC(O)CO | 52 | -29 |  |
| CC1CO1.O=C(O)O | 84 | -3 |  |